Calculated reactions, lowest barriers found (gas phase, no zero-point energy; products apart; closed-shell steps only; machine-learned potential)

Start: CNC(=O)C(N)c1ccncc1
- CN[C@H]1O[C@]1(N)c1ccncc1: ΔE 34 ± 1 kcal/mol, barrier 65 ± 1 kcal/mol
- CN=C=O.NCc1ccncc1: ΔE 21 ± 1 kcal/mol, barrier 90 ± 1 kcal/mol
- CNC(=O)/C(N)=C1/C=CN=CC1: ΔE 24 ± 1 kcal/mol, barrier 91 ± 1 kcal/mol  (hydrogen shift)
- CN1C(=O)[C@H](N)[C@@H]2C=CN=C[C@H]21: ΔE 27 ± 1 kcal/mol, barrier 99 ± 1 kcal/mol

Start: NC(Br)C(=O)NCF
- Br.N=CC(=O)NCF: ΔE 18 ± 1 kcal/mol, barrier 24 ± 1 kcal/mol  (loss of hydrogen bromide)
- NC(Br)/C(O)=N\CF: ΔE 15 ± 1 kcal/mol, barrier 49 ± 1 kcal/mol  ([1,3] hydrogen shift)
- C=N.NC(Br)C(=O)F: ΔE 28 ± 1 kcal/mol, barrier 54 ± 1 kcal/mol
- C=NC(=O)C(N)Br.F: ΔE 23 ± 1 kcal/mol, barrier 57 ± 1 kcal/mol  (loss of hydrogen fluoride)
- N/C(Br)=C(/O)NCF: ΔE 21 ± 1 kcal/mol, barrier 69 ± 1 kcal/mol  ([1,3] hydrogen shift)

Start: CNC(=O)C(N)C(=O)O
- CN/C(O)=C\N.O=C=O: ΔE 26 ± 1 kcal/mol, barrier 29 ± 1 kcal/mol  (loss of carbon dioxide)
- CN[C@]1(O)OC(=O)[C@@H]1N: ΔE 32 ± 1 kcal/mol, barrier 36 ± 1 kcal/mol
- CNC(=O)C(N)=C=O.O: ΔE 41 ± 1 kcal/mol, barrier 84 ± 1 kcal/mol  (loss of water)

Start: NC(=O)CNC(=O)C(N)CO
- N=C(O)CNC(=O)C(N)CO: ΔE 15 ± 1 kcal/mol, barrier 49 ± 1 kcal/mol  ([1,3] hydrogen shift)
- N/C(O)=C\NC(=O)C(N)CO: ΔE 24 ± 1 kcal/mol, barrier 63 ± 1 kcal/mol  ([1,3] hydrogen shift)
- NC(=O)CN=C=O.NCCO: ΔE 25 ± 1 kcal/mol, barrier 98 ± 1 kcal/mol
- C=O.NCC(=O)NCC(N)=O: ΔE 25 ± 1 kcal/mol, barrier 100 ± 1 kcal/mol  (loss of formaldehyde)
- CO.N=CC(=O)NCC(N)=O: ΔE 26 ± 1 kcal/mol, barrier 112 ± 1 kcal/mol  (loss of methanol)

Start: CNC(=O)C(N)[Si](C)(C)C
- CN/C(=C\N)O[Si](C)(C)C: ΔE 1 ± 1 kcal/mol, barrier 29 ± 1 kcal/mol  ([1,3] shift of a group)
- CN[C@]1(O)N[C@H]1[Si](C)(C)C: ΔE 37 ± 1 kcal/mol, barrier 64 ± 1 kcal/mol
- C[NH2+]/C([O-])=C(/N)[Si](C)(C)C: ΔE 42 ± 1 kcal/mol, barrier 71 ± 1 kcal/mol  ([1,3] hydrogen shift)
- [CH2-][Si](C)(C)[NH2+]CC(=O)NC: ΔE 40 ± 1 kcal/mol, barrier 94 ± 1 kcal/mol
- CN=C=O.C[Si](C)(C)CN: ΔE 25 ± 1 kcal/mol, barrier 100 ± 1 kcal/mol
- C.C=[Si](C)C(N)C(=O)NC: ΔE 55 ± 1 kcal/mol, barrier 100 ± 1 kcal/mol  (loss of methane)

Start: C#CCC(N)C(=O)NC
- C#CCC(N)/C(O)=N\C: ΔE 16 ± 1 kcal/mol, barrier 48 ± 1 kcal/mol  ([1,3] hydrogen shift)
- C#C/C=C/C(=O)NC.N: ΔE 14 ± 1 kcal/mol, barrier 58 ± 1 kcal/mol  (loss of ammonia)
- C#CC/C(N)=C(\O)NC: ΔE 25 ± 1 kcal/mol, barrier 66 ± 1 kcal/mol  ([1,3] hydrogen shift)
- C=C1CC(C(=O)NC)N1: ΔE -10 ± 1 kcal/mol, barrier 78 ± 1 kcal/mol
- C=C1CC(N)/C(=N/C)O1: ΔE -10 ± 1 kcal/mol, barrier 80 ± 1 kcal/mol
- C#CCCN.CN=C=O: ΔE 20 ± 1 kcal/mol, barrier 90 ± 1 kcal/mol

Start: CCC(N)C(=O)NC
- CCC(N)/C(O)=N\C: ΔE 16 ± 1 kcal/mol, barrier 48 ± 1 kcal/mol  ([1,3] hydrogen shift)
- CC[C@H]1N[C@]1(O)NC: ΔE 37 ± 1 kcal/mol, barrier 62 ± 1 kcal/mol
- CC/C(N)=C(\O)NC: ΔE 27 ± 1 kcal/mol, barrier 69 ± 1 kcal/mol  ([1,3] hydrogen shift)
- C/C=C/C(=O)NC.N: ΔE 15 ± 1 kcal/mol, barrier 84 ± 1 kcal/mol  (loss of ammonia)
- CCCN.CN=C=O: ΔE 22 ± 1 kcal/mol, barrier 89 ± 1 kcal/mol
- CC.CNC(=O)C=N: ΔE 20 ± 1 kcal/mol, barrier 107 ± 1 kcal/mol  (loss of ethane)
- CN[C@H]1OCC[C@H]1N: ΔE 24 ± 1 kcal/mol, barrier 112 ± 2 kcal/mol

Start: CNC(=O)C(N)P(C)C
- CN[C@]1(O)N[C@H]1P(C)C: ΔE 38 ± 1 kcal/mol, barrier 64 ± 1 kcal/mol
- CN/C(O)=C(\N)P(C)C: ΔE 25 ± 1 kcal/mol, barrier 65 ± 1 kcal/mol  ([1,3] hydrogen shift)
- C[NH+](/C([O-])=C/N)P(C)C: ΔE 45 ± 1 kcal/mol, barrier 69 ± 1 kcal/mol  ([1,3] shift of a group)
- C[NH2+]/C([O-])=C(\N)P(C)C: ΔE 36 ± 1 kcal/mol, barrier 78 ± 1 kcal/mol  ([1,3] hydrogen shift)
- CN=C=O.CP(C)CN: ΔE 24 ± 1 kcal/mol, barrier 89 ± 1 kcal/mol